Calculated relative energies of isomers, eV (electronic energies, gas phase; best shapes found; ±0.03 eV)

| isomer | energy |
|---|---|
| C=C1N[C@H](S)[C@@H]([SiH3])C1=O | 0.00 |
| C=C[C@]12ON[C@H](S1)[C@H]2[SiH3] | 2.74 |
| C=C=C1ON[C@H](S)[C@H]1[SiH3] | 3.04 |
| C=C=C1O[NH2+][C@H]([S-])[C@H]1[SiH3] | 3.95 |